Calculated barriers (gas phase, no zero-point energy; relative to separate molecules; closed-shell steps only)

reactant: CC(=O)O[CH2:1]C#[C:2]C.CO[CH:4]=[CH2:3]
product: CO[CH2:4][CH2:3][C:2](C)=C=[CH:1]OC(C)=O
bonds: broken C1–H5; formed C2–C3, H5–C4
barrier: 32.9 ± 0.5 kcal/mol

reactant: CC#CCOC([CH3:1])=[O:2].CO[CH:4]=[CH2:3]
product: CC#CCOC(=[CH2:1])[O:2][CH:4](OC)[CH3:3]
bonds: broken C1–H5; formed O2–C4, H5–C3
barrier: 44.0 ± 0.5 kcal/mol

reactant: C#CCCOC(=O)C[NH:1]C(C)=[O:2]
product: C#CCCOC(=O)C/[N:1]=C(\C)[OH:2]
bonds: broken N1–H3; formed O2–H3
barrier: 48.6 ± 0.8 kcal/mol

reactant: C#C[CH2:4][CH2:3][O:2]C(CNC(C)=O)=[O:1]
product: C#C[CH:4]=[CH2:3].CC(=O)NCC([OH:1])=[O:2]
bonds: broken O2–C3, C4–H5; formed O1–H5
barrier: 52.0 ± 0.8 kcal/mol

reactant: CC(=O)NC[C:1](OC[CH2:3]C#[CH:4])=[O:2]
product: CC(=O)NC[C:1]1([OH:2])OC[CH:3]=C=[CH:4]1
bonds: broken C3–H5; formed C1–C4, O2–H5
barrier: 67.5 ± 0.8 kcal/mol

reactant: C#CCCOC(=O)C[NH:1][C:2](=O)[CH3:3]
product: C#CCCOC(=O)C[N:1]=[C:2]=O.[CH4:3]
bonds: broken N1–H4, C2–C3; formed C3–H4
barrier: 89.4 ± 0.8 kcal/mol

reactant: C[C@@:1]1([OH:2])N[C@@H](Cl)OC[NH:3]1
product: C[C:1]1=[N:3]COC(Cl)N1.[OH2:2]
bonds: broken C1–O2, N3–H4; formed O2–H4
barrier: 41.9 ± 0.6 kcal/mol

reactant: C[C@@:1]1([OH:2])N[C@@H](Cl)OC[NH:3]1
product: C[C:1](NC(Cl)OC[NH2:3])=[O:2]
bonds: broken C1–N3, O2–H4; formed N3–H4
barrier: 42.9 ± 0.6 kcal/mol

reactant: C[C@:1]1([OH:2])NCO[C@H](Cl)[NH:3]1
product: C[C:1]1=[N:3]C(Cl)OCN1.[OH2:2]
bonds: broken C1–O2, N3–H4; formed O2–H4
barrier: 44.3 ± 0.6 kcal/mol

reactant: C[C@]1(O)NC[O:1][C@H:2](Cl)[NH:3]1
product: CC(O)(NC[OH:1])/[N:3]=[CH:2]/Cl
bonds: broken O1–C2, N3–H4; formed O1–H4
barrier: 66.0 ± 0.6 kcal/mol

reactant: CC[C@@H](F)[C@@:1]1([SH:2])C(C)=CC[S:3]1
product: CCC(F)[C:1](/C(C)=C\C[SH:3])=[S:2]
bonds: broken C1–S3, S2–H4; formed S3–H4
barrier: 41.6 ± 0.8 kcal/mol

reactant: CC[C@@H](F)[C@]1([SH:1])SC[CH:2]=[C:3]1C
product: CC[C@@H](F)[C@]12SC[CH2:2][C@@:3]1(C)[S:1]2
bonds: broken S1–H4; formed S1–C3, C2–H4
barrier: 51.7 ± 0.8 kcal/mol

reactant: CC[C@@H](F)[C@:1]1(S)[S:2]CC=[C:3]1C
product: CCC(F)[C-:1](S)[S+:2]1CC=[C:3]1C
bonds: broken C1–C3; formed S2–C3
barrier: 90.2 ± 2.1 kcal/mol

reactant: C[C@H](CS)[C@H:1]1[C@@H:2](O)[C@@H:3]1[SiH2:4]O
product: C[C@H](CS)[C@@H:1](/[CH:3]=[CH:2]\O)[SiH2:4]O
bonds: broken C1–C2, C3–Si4; formed C1–Si4
barrier: 59.7 ± 2.1 kcal/mol

reactant: C[C@@H:1]([C@H]1[C@@H](O)[C@@H]1[SiH2]O)[CH2:2][SH:3]
product: C[CH2:1][C@H]1[C@@H](O)[C@@H]1[SiH2]O.[CH2:2]=[S:3]
bonds: broken C1–C2, S3–H4; formed C1–H4
barrier: 81.7 ± 0.7 kcal/mol

reactant: C(/[CH3:1])=[C:2]1\CNO[C:3](=[O:4])C1
product: C(=[CH2:1])[C@:2]12CNO[C@@:3]1([OH:4])C2
bonds: broken C1–H5; formed C2–C3, O4–H5
barrier: 55.1 ± 0.6 kcal/mol

reactant: C/C=C1\CC(=[O:4])[O:3][NH:2][CH2:1]1
product: C/C=C(\CC(=[O:3])[OH:4])[CH:1]=[NH:2]
bonds: broken C1–H5, N2–O3; formed O4–H5
barrier: 56.7 ± 0.7 kcal/mol

reactant: C/C=C1/C[NH:1]O[C:2](=[O:3])C1
product: C/C=C1/C[N:1]2O[C:2]2([OH:3])C1
bonds: broken N1–H4; formed N1–C2, O3–H4
barrier: 67.4 ± 0.6 kcal/mol

reactant: C/C=C1/C[NH:1][O:2][C:3](=O)[CH2:4]1
product: C/C=C(/C[N:1]=[O:2])[CH3:4].[O+]#[C-:3]
bonds: broken N1–H5, O2–C3, C3–C4; formed C4–H5
barrier: 92.8 ± 0.7 kcal/mol